Calculated start, saddle point and product (electronic energies, gas phase; ±0.9 kcal/mol)

COC([O-])(CCC#N)CCC(=O)O → COC([O-])(O)CCC(=O)CCC#N ([1,4] shift of a group)

Reactant (Å):
C -0.31 -1.22 0.40
C -0.18 0.11 -0.39
O -1.29 0.52 -0.92
O 0.37 1.00 0.73
C -0.02 2.35 0.60
C 1.00 0.04 -1.40
C -1.36 -1.04 1.49
C -0.89 -0.26 2.68
O -1.48 0.63 3.23
O 0.27 -0.75 3.20
C 0.53 -0.69 -2.65
C 1.49 -0.65 -3.75
N 2.26 -0.61 -4.62
H -0.64 -1.99 -0.29
H 0.65 -1.52 0.83
H -0.95 2.41 0.04
H -0.17 2.75 1.60
H 0.75 2.95 0.09
H 1.88 -0.43 -0.96
H 1.25 1.07 -1.66
H -1.69 -2.02 1.87
H -2.21 -0.52 1.06
H 0.47 -0.16 3.93
H -0.41 -0.23 -2.96
H 0.32 -1.74 -2.43

Transition state (Å), 9 kcal/mol above it:
C -0.67 -1.33 0.29
C -0.48 -0.16 -0.67
O -1.46 0.39 -1.17
O 0.20 0.97 0.95
C -0.36 2.24 0.84
C 0.86 -0.02 -1.37
C -1.36 -0.85 1.55
C -0.46 0.07 2.35
O -0.92 0.86 3.20
O 0.71 -0.63 2.69
C 0.77 -0.76 -2.71
C 1.98 -0.63 -3.52
N 2.94 -0.52 -4.16
H -1.29 -2.07 -0.23
H 0.28 -1.78 0.54
H -1.15 2.27 0.08
H -0.79 2.54 1.80
H 0.41 2.98 0.56
H 1.67 -0.42 -0.75
H 1.04 1.04 -1.54
H -1.66 -1.68 2.19
H -2.26 -0.28 1.29
H 1.11 -0.06 3.35
H -0.07 -0.36 -3.27
H 0.59 -1.82 -2.55

Product (Å), at 7 kcal/mol:
C -0.93 -1.25 0.08
C -0.61 -0.19 -0.95
O -1.48 0.40 -1.55
O 0.05 1.27 0.99
C -0.83 2.36 1.03
C 0.85 -0.02 -1.34
C -1.34 -0.64 1.42
C -0.26 0.23 2.06
O -0.52 0.73 3.20
O 0.96 -0.55 2.02
C 1.13 -1.01 -2.48
C 2.51 -0.94 -2.97
N 3.59 -0.88 -3.37
H -1.76 -1.84 -0.33
H -0.07 -1.90 0.24
H -1.77 2.15 0.51
H -1.04 2.63 2.06
H -0.35 3.20 0.52
H 1.48 -0.21 -0.48
H 1.00 1.00 -1.68
H -1.59 -1.44 2.13
H -2.24 -0.03 1.29
H 1.41 -0.21 2.80
H 0.47 -0.82 -3.31
H 0.96 -2.04 -2.14

Bond lengths, start to saddle to product (Å; atoms in order): C2–O4 1.53, 2.09, 2.51; O4–C8 2.65, 1.80, 1.53